Isomers, calculated energies in kcal/mol (gas phase, no zero-point energy; best shapes found)

isomer,energy
C=C[C@](N)(F)[Si@H](F)O[Si@@H](C)F,0.0
C[Si@@H](F)O[Si@H](F)[C@@H]([C]N)CF,29.8 ± 0.8
C[Si@@H](F)O[Si@H]1[C@H](CF)[C@]1(N)F,67.8 ± 0.8

isomer,energy
N=C(N)C(=O)O,0.0
NC1NOC1=O,57.9 ± 0.4
NC(=C=O)NO,80.0 ± 0.4

isomer,energy
C=C/C=N/N=C(Br)\C=C\N=C,0.0
C=C/C=N/N=C(Br)\C=C/N=C,5.5 ± 0.8
C=C/C=N/N=C(/Br)C1C=NC1,9.4 ± 0.8
C=CC1/C=N\C/C=C(Br)\N=N/1,11.4 ± 0.8

isomer,energy
CC[C@H](F)[C@](C)(O)C(C)=O,0.0
C=C(O)[C@@](C)(O)[C@@H](F)CC,13.5 ± 0.7
CC[C@H](F)[C@]1(C)O[C@@]1(C)O,18.5 ± 0.7

isomer,energy
C#CC1=C(Br)COC(C=N)=C1,0.0
C#C[C@@H]1C=C2C=N[C@]1(Br)CO2,61.8 ± 0.8
C#CC1=CC2=CNC1(Br)CO2,68.5 ± 0.8

isomer,energy
O=C1CCCC(Cl)C1,0.0
C=CCCCC(=O)Cl,16.7 ± 0.6
C=C1CCCC(Cl)O1,19.1 ± 0.6
CC(=O)CC/C=C\Cl,20.2 ± 0.6
CC(=O)CC/C=C/Cl,21.1 ± 0.6
C=C=CCCC(O)Cl,45.6 ± 0.6
C#CCCCC(O)Cl,45.6 ± 0.6

isomer,energy
C[C@@H]1CNC(=O)[C@@H](P(N)Br)S1,0.0
C=C(C)SC(C(N)=O)P(N)Br,11.7 ± 0.8
CC1(C)OC(=N)C(P(N)Br)S1,12.2 ± 0.8
C=C(C)SC(C(=N)O)P(N)Br,27.7 ± 0.8

isomer,energy
CC1CCC(ON)=NS1,0.0
CCC/C=C(\N=S)ON,46.7 ± 2.1
C/C=C/CC(N=S)ON,48.4 ± 2.1
C/C=C\CC(N=S)ON,50.6 ± 2.1

isomer,energy
CC1(CO)CNC(=O)C1,0.0
CC1(CC(N)=O)COC1,23.5 ± 0.6
CC1(CC(=N)O)COC1,34.8 ± 0.6
CC1(/C=C(/N)O)COC1,47.8 ± 0.6

isomer,energy
CCCC(C)(N)NC=O,0.0
CCCC(C)(N)/N=C/O,12.3 ± 0.6
CCC/C(C)=N\C(N)O,16.1 ± 0.6